Calculated reactions (gas phase, no zero-point energy; relative to separate molecules; closed-shell steps only)

C#C/[N:1]=C/[CH2:2]O.CC(F)(Br)[C:4]#[CH:3]>>C#C[N:1](/C=[CH:2]/O)[C:4](C(C)(F)Br)=[CH2:3]
broken C2–H5; formed N1–C4, H5–C3
barrier 39.5 ± 0.8 kcal/mol

C#C/N=C/C[OH:1].CC(F)(Br)[C:3]#[CH:2]>>C#C/N=C/C[O:1][C:3](C(C)(F)Br)=[CH2:2]
broken O1–H4; formed O1–C3, H4–C2
barrier 53.8 ± 0.8 kcal/mol

N[C:1]1=[C:2](S)CS1.N[C:3]1=C([CH2:4]Cl)NO1>>N[C@H:1]1SC[C@:2]1(S)[C@:3]1(N)ON/C1=[CH:4]\Cl
broken C4–H5; formed C1–H5, C2–C3
barrier 43.2 ± 0.9 kcal/mol

CC(Cl)[N:1]1[CH2:2][CH2:3][O:4]1>>CC(Cl)[N:1]=[CH2:2].[CH2:3]=[O:4]
broken N1–O4, C2–C3
barrier 37.8 ± 2.1 kcal/mol

C[CH:1]([Cl:2])[N:3]1CC[O:4]1>>C[CH:1]1[N:3]([Cl:2])CC[O:4]1
broken C1–Cl2, N3–O4; formed C1–O4, Cl2–N3
barrier 43.8 ± 0.6 kcal/mol

C[CH:1]([Cl:2])[N:3]1OC[CH2:4]1>>C/[CH:1]=[N:3]/OC[CH2:4][Cl:2]
broken C1–Cl2, N3–C4; formed Cl2–C4
barrier 56.4 ± 0.5 kcal/mol

CC(Cl)[N:1]1C[CH2:2][O:3]1>>CC(Cl)[N+:1]1([O-:3])C[CH2:2]1
broken C2–O3; formed N1–C2
barrier 60.2 ± 2.1 kcal/mol

C1O[C@@H]2C[C@H]1[CH2:3][N:2]2[F:1]>>C1O[C@@H]2C[C@H]1[CH:3]=[N:2]2.[FH:1]
broken F1–N2, C3–H4; formed F1–H4
barrier 43.8 ± 0.6 kcal/mol

C1[C@@H]2C[O:3][C@@H:4](C2)[N:2]1[F:1]>>C1[C@@H]2C[O:3][N:2]1[C@H:4]([F:1])C2
broken F1–N2, O3–C4; formed F1–C4, N2–O3
barrier 46.5 ± 0.6 kcal/mol

CO[CH:1]1[O:2][CH2:3][C:4]1(C)C>>CO[CH:1]=[O:2].C[C:4](C)=[CH2:3]
broken C1–C4, O2–C3
barrier 55.1 ± 0.4 kcal/mol

CO[CH:1]1[O:2][CH2:3][C:4]1(C)C>>CO[CH:1]=[C:4](C)C.[O:2]=[CH2:3]
broken C1–O2, C3–C4
barrier 56.0 ± 0.3 kcal/mol

CC1=C(Br)[CH:1]([OH:2])[N:3](C)CN1>>C/C(NC[NH:3]C)=C(\Br)[CH:1]=[O:2]
broken C1–N3, O2–H4; formed N3–H4
barrier 41.2 ± 0.7 kcal/mol

CC1=C(Br)[CH:1]([OH:2])N(C)C[NH:3]1>>CC1=[N:3]CN(C)[CH:1]=C1Br.[OH2:2]
broken C1–O2, N3–H4; formed O2–H4
barrier 45.7 ± 0.7 kcal/mol

CC1=C(Br)C(O)[N:1](C)C[NH:2]1>>CC1=C(Br)C(O)[NH+:1](C)C[N-:2]1
broken N2–H3; formed N1–H3
barrier 51.9 ± 0.7 kcal/mol

CC1=[C:1](Br)C([OH:2])N(C)CN1>>CC1=[NH+]CN(C)[C@@H]([O-:2])[C@@H:1]1Br
broken O2–H3; formed C1–H3
barrier 55.6 ± 0.7 kcal/mol